Easiest reactions found, calculated (gas phase, no zero-point energy; products apart; from a machine-learned potential)

reaction, barrier, reaction energy (kJ/mol)
C=C1CCC(=C)C1=NN >> C=C1CCC(C)=C1N=N  125 ± 3  14 ± 3
C=C1CCC(=C)C1=NN >> C=C(N)CCC(=C)C#N  361 ± 3  -77 ± 3
COC1C(=O)CN1CO >> C=O.COC1NCC1=O  196 ± 3  79 ± 3
COC1C(=O)CN1CO >> C=C=O.CO/C=N/CO  210 ± 9  17 ± 3
COC1C(=O)CN1CO >> C=NCC(=O)C(O)OC  267 ± 3  -52 ± 3
COC1C(=O)CN1CO >> COC1C(=O)OCN1C  283 ± 3  -118 ± 3
COC1C(=O)CN1CO >> CO[C@@H]1N2CO[C@]1(O)C2  284 ± 3  46 ± 3